Loss of methanol: 12 computed examples (electronic energies, gas phase; products apart, ions in contact; closed-shell steps only; ±0.6 kcal/mol)

(barrier, reaction energy; kcal/mol)
- COC(C)/C=C(\O)CP → C/C=C/C(=O)CP.CO: 25.1, +8.3
- COC(N)C(C)=C=S → CC(=C=S)C=N.CO: 52.7, +13.2
- CO[C@@]1(O)CC[C@H](N)C1=O → CO.NC1CC=C(O)C1=O: 63.3, +12.8
- CCOC(CCN)OCO → CCOC(=O)CCN.CO: 77.8, -7.9
- CON(CP)C(=N)CF → CO.N=C(CF)/N=C\P: 65.2, -16.8
- COC/C=C(\N)[O-] → C=CC(=N)[O-].CO: 7.7, -11.5
- C/C=C\C=C(/S)OC → C/C=C\C=C=S.CO: 36.6, +18.1
- COC(=O)CON → CO.NOC=C=O: 86.0, +50.7
- COC(=O)C(N)C(C)C → CC(C)C(N)=C=O.CO: 84.2, +46.5
- COC1(C)C=C(Cl)CC1 → CC1=CC(Cl)=CC1.CO: 58.6, +14.2
- COC1C=C([SiH3])CS1 → CO.[SiH3]c1ccsc1: 61.7, -3.1
- CO[C@@]1(O)CC[C@H](N)C1=O → CO.NC1CCC(=O)C1=O: 48.3, +16.8